Calculated start, saddle point and product (electronic energies, gas phase; from a machine-learned potential, ±2 kcal/mol)

F[C@H]1CNC[C@H]1N=S → C=NCC(F)/C=N\S

Reactant (Å):
F -0.711 2.119 0.394
C 0.238 1.136 0.191
C 0.309 0.140 1.363
N 0.239 -1.212 0.794
C 0.562 -1.070 -0.615
C -0.038 0.289 -1.062
N -1.420 0.096 -1.455
S -2.536 -0.109 -0.365
H 1.187 1.654 0.054
H 1.248 0.264 1.902
H -0.515 0.319 2.050
H -0.711 -1.551 0.883
H 1.646 -1.017 -0.742
H 0.185 -1.903 -1.201
H 0.474 0.683 -1.937

Transition state (Å), 23.7 kcal/mol above it:
F -1.053 -1.599 1.380
C -0.412 -0.404 1.099
C 0.975 -0.747 0.484
N 1.133 -0.075 -0.799
C 0.881 1.200 -0.781
C -1.275 0.486 0.229
N -1.748 0.201 -0.952
S -1.270 -1.187 -1.747
H -0.274 0.090 2.062
H 1.780 -0.420 1.140
H 1.027 -1.820 0.334
H 0.669 -0.621 -1.582
H 0.703 1.721 -1.709
H 0.979 1.748 0.144
H -1.667 1.386 0.694

Product (Å), at -1.8 kcal/mol:
F -0.604 -1.929 0.576
C -0.452 -0.631 1.032
C 0.981 -0.173 0.802
N 1.276 -0.101 -0.613
C 1.553 1.045 -1.078
C -1.470 0.298 0.418
N -2.016 0.304 -0.733
S -1.761 -0.751 -2.002
H -0.634 -0.653 2.109
H 1.117 0.788 1.313
H 1.641 -0.911 1.259
H -0.749 -1.524 -1.572
H 1.756 1.150 -2.138
H 1.594 1.944 -0.457
H -1.782 1.105 1.078

Bond lengths, start to saddle to product (Å; atoms in order): N4-H12 1.01, 1.06, 2.65; C5-C6 1.55, 2.48, 3.45; S8-H12 2.64, 2.03, 1.34